Isomers, calculated energies in eV (electronic energies, gas phase; best shapes found; from a machine-learned potential, ±0.02 eV)

O=Cn1cccc1  0.00
O=CC1C=CC=N1  1.00
OC1C2=CC=CN21  2.70